Easiest reactions found, calculated (gas phase, electronic energies; relative to separate molecules; products apart, ions in contact; closed-shell steps only)

Start: C=C(C)CC(=O)SC.[N-]=[N+]=N

| product | barrier (kcal/mol) | reaction energy (kcal/mol) |
|---|---|---|
| CSC(=O)CC(C)(C)N=[N+]=[N-] | 23.3 ± 0.8 | -20.7 ± 0.8 |
| CSC(=O)CC1(C)CNN=N1 | 24.3 ± 0.8 | -26.1 ± 0.8 |
| C=C(C)CC(O)(N=[N+]=[N-])SC | 28.5 ± 0.8 | 0.2 ± 0.8 |
| CSC(=O)CC(C)CN=[N+]=[N-] | 30.7 ± 0.8 | -17.9 ± 0.8 |

Start: CSC(=O)CN.S

| product | barrier (kcal/mol) | reaction energy (kcal/mol) |
|---|---|---|
| CS.NCC(=O)S | 41.1 ± 0.5 | 4.9 ± 0.5 |
| CSC(O)(S)CN | 41.2 ± 0.5 | -1.6 ± 0.5 |
| CS.NCC#[O+].[SH-] | 69.6 ± 0.5 | 66.0 ± 2.1 |

Start: N=C(F)C1=C=NCC1=O

| product | barrier (kcal/mol) | reaction energy (kcal/mol) |
|---|---|---|
| N#C/C(C(=N)F)=C1\CO1 | 8.4 ± 0.6 | -26.3 ± 0.6 |
| O=C1CN=C2NC(F)=C12 | 14.3 ± 0.6 | -8.7 ± 0.6 |
| F.N#CC1=C=NCC1=O | 51.4 ± 0.6 | 4.0 ± 0.7 |
| N=C(F)C#C/N=C\C=O | 57.0 ± 0.7 | -10.1 ± 0.6 |
| N/C(F)=C1/C#[N+]C=C1[O-] | 57.7 ± 0.7 | -0.5 ± 2.1 |

Start: CSC(=O)CCO.FB(F)F

| product | barrier (kcal/mol) | reaction energy (kcal/mol) |
|---|---|---|
| C=C(O)[S+](C)[B-](F)(F)F.C=O | 41.4 ± 0.8 | 33.5 ± 0.8 |
| C[SH+]C1(O[B-](F)(F)F)CC1O | 72.4 ± 0.8 | 34.2 ± 0.8 |
| CF.O=C(CCO)SB(F)F | 78.9 ± 0.8 | 41.8 ± 0.8 |

Start: C=COC.CC#CCC(=O)SC

| product | barrier (kcal/mol) | reaction energy (kcal/mol) |
|---|---|---|
| COC(C)C(C)=C=CC(=O)SC | 34.4 ± 0.8 | -25.2 ± 0.8 |
| C=C=C(CC(=O)SC)C(C)OC | 38.0 ± 0.8 | -21.0 ± 0.8 |

Start: CC(O)N1CN1.O=CC(F)(F)Cl

| product | barrier (kcal/mol) | reaction energy (kcal/mol) |
|---|---|---|
| C[C@@H](O[C@@H](O)C(F)(F)Cl)N1CN1 | 35.9 ± 0.8 | -15.1 ± 0.8 |
| C[C@@H](O)N1CO[C@H](C(F)(F)Cl)N1 | 45.8 ± 0.8 | -37.3 ± 0.8 |

Start: C/N=C\CP(C)NC

| product | barrier (kcal/mol) | reaction energy (kcal/mol) |
|---|---|---|
| C/C=N\C.C/N=P/C | 85.0 ± 0.6 | 28.8 ± 0.6 |

Start: CSC(=O)CC(C)=O.Nc1ccccc1

| product | barrier (kcal/mol) | reaction energy (kcal/mol) |
|---|---|---|
| CSC(=O)C[C@@](C)(O)[C@@H]1C=CC=CC1=N | 30.4 ± 1.1 | 11.2 ± 1.1 |

Start: C=CO.CSC(=O)CS

| product | barrier (kcal/mol) | reaction energy (kcal/mol) |
|---|---|---|
| CSC(O)(CS)CC=O | 20.4 ± 0.6 | -13.6 ± 0.6 |
| CSC(=O)CSC(C)O | 35.4 ± 0.6 | -24.8 ± 0.6 |
| C=COC(O)(CS)SC | 42.0 ± 0.6 | -0.2 ± 0.6 |
| CSC(=O)CSCCO | 56.6 ± 0.6 | -18.9 ± 0.6 |

Start: C=C=C(C=S)C(C)P(C)O

| product | barrier (kcal/mol) | reaction energy (kcal/mol) |
|---|---|---|
| C#C/C(=C\S)C(C)P(C)O | 32.7 ± 0.7 | 2.9 ± 0.7 |
| C=CC1=CSP(C)(=O)C1C | 33.6 ± 0.7 | -55.4 ± 0.7 |
| C=C1OP(C)[C@@H](C)[C@H]1C=S | 54.2 ± 0.7 | -17.0 ± 0.7 |
| C=CP(C)O.CC#CC=S | 59.2 ± 0.7 | 29.2 ± 0.7 |

Start: C=CC=C.CSC(=O)COC(C)=O

| product | barrier (kcal/mol) | reaction energy (kcal/mol) |
|---|---|---|
| C=CC(CC(C)=O)OCC(=O)SC | 57.6 ± 0.9 | -2.2 ± 0.9 |
| C=CCCCSC(=O)COC(C)=O | 85.4 ± 1.0 | -20.7 ± 0.9 |

Start: C1=CCC=C1.CSC(=O)CCC#N

| product | barrier (kcal/mol) | reaction energy (kcal/mol) |
|---|---|---|
| CSC(=O)[C@@H](CC#N)[C@@H]1C=CCC1 | 45.7 ± 0.9 | -19.7 ± 0.9 |
| CSC(=O)C[C@@H](C#N)[C@@H]1C=CCC1 | 48.7 ± 0.9 | -19.7 ± 0.9 |